Computed barriers and reaction energies (gas phase, electronic energies; products apart; from a machine-learned potential, ±1.9 kJ/mol)

reactant: C=C(C)[C@H](C)[C@:3](C)([O:2]C=[CH2:1])[OH:4]
product: C([CH3:1])=[O:2].C=C(C)C(C)[C:3](C)=[O:4]
bonds: broken O2-C3, O4-H5; formed C1-H5
reaction energy: -6 kJ/mol
barrier: 138 kJ/mol

reactant: C=C[O:1][C@@:2](C)([C@@H](C)C(=C)C)[OH:3]
product: C=C(C)C(C)[C:2](C)=[O:3].C=C[OH:1]
bonds: broken O1-C2, O3-H4; formed O1-H4
reaction energy: +33 kJ/mol
barrier: 189 kJ/mol